Calculated reactions, lowest barriers found (gas phase, no zero-point energy; reactants and products apart; closed-shell steps only)

C#[N+][O-].NC(=O)C1=CCC1

| product | barrier (kcal/mol) | reaction energy (kcal/mol) | kind |
|---|---|---|---|
| NC(=O)[C@]12CC[C@H]1C=NO2 | 11 ± 1 | -54 ± 1 | [3+2] cycloaddition |
| N/C=N\OC(=O)C1=CCC1 | 28 ± 1 | -31 ± 1 |  |
| C=[N+]([O-])C1(C(N)=O)C=CC1 | 40 ± 1 | -21 ± 1 | addition |
| NC(=O)C1=CC(/C=N\O)C1 | 46 ± 1 | -34 ± 1 | addition |

---

CC(=O)Nc1cccnc1OS(=O)(=O)O

| product | barrier (kcal/mol) | reaction energy (kcal/mol) | kind |
|---|---|---|---|
| C/C(O)=N\c1cccnc1OS(=O)(=O)O | 48 ± 1 | 11 ± 1 | [1,3] hydrogen shift |
| C.O=C=Nc1cccnc1OS(=O)(=O)O | 92 ± 1 | 18 ± 1 | loss of methane |

---

N#CCOCCC(F)Cl

| product | barrier (kcal/mol) | reaction energy (kcal/mol) | kind |
|---|---|---|---|
| Cl.N#CCOC/C=C/F | 61 ± 1 | 22 ± 1 | loss of hydrogen chloride |
| C=C=N.O=CCC(F)Cl | 64 ± 1 | 29 ± 1 |  |
| Cl.N#CCOC/C=C\F | 66 ± 1 | 22 ± 1 | loss of hydrogen chloride |
| F.N#CCOC/C=C\Cl | 69 ± 1 | 17 ± 1 | loss of hydrogen fluoride |
| F.N#CCOC/C=C/Cl | 70 ± 1 | 17 ± 1 | loss of hydrogen fluoride |
| N=C1COC[C@H]1[C@H](F)Cl | 94 ± 1 | -1 ± 1 |  |

---

C[C@H]([C@H](C)Cl)[C@H](S)Cl

| product | barrier (kcal/mol) | reaction energy (kcal/mol) | kind |
|---|---|---|---|
| C[C@@H](C=S)[C@H](C)Cl.Cl | 40 ± 1 | 16 ± 1 | loss of hydrogen chloride |
| C/C(=C\S)C(C)Cl.Cl | 46 ± 1 | 15 ± 1 | loss of hydrogen chloride |
| C/C=C(/C)C(S)Cl.Cl | 57 ± 1 | 19 ± 1 | loss of hydrogen chloride |
| C=C[C@@H](C)[C@H](S)Cl.Cl | 58 ± 1 | 21 ± 1 | loss of hydrogen chloride |
| C[C@H](Cl)[C@@](C)(Cl)CS | 68 ± 1 | -3 ± 1 |  |
| C/C(=C/Cl)C(C)Cl.S | 76 ± 2 | 18 ± 1 | loss of hydrogen sulfide |